Isomers by computed energy, kcal/mol (gas phase, electronic energies; best shapes found)

S=C1CCCS1 < SC1=CCCS1 < C/C=C\C(=S)S < S=C(S)C1CC1 < S=C=CCCS
0.0, 9.9 ± 0.4, 20.1 ± 0.4, 24.3 ± 0.4, 30.3 ± 0.4

---

CC/C=C\C=C(/C)F < C=C(F)/C=C/CCC < C/C(F)=C\[C@@H]1C[C@H]1C < C/C(F)=C\[C@@H]1C[C@@H]1C < CCCC1C=C(F)C1
0.0, 1.5 ± 0.6, 9.3 ± 0.6, 9.8 ± 0.6, 12.4 ± 0.6

---

C[C@H]1NC[C@H](C=S)NO1 < C[C@@H]1ON[C@@H]2CN1[C@H]2S < CC1ONC2C[NH+]1C2[S-]
0.0, 19.7 ± 0.6, 32.3 ± 0.6

---

C/C=C/NC(C)C(N)=O < C=CC(NCC)C(N)=O < C/C=C\NC(C)C(=N)O < C/C=C/NC(C)C(=N)O < C=C[C@@H]1N[C@H](C)[C@@]1(N)O
0.0, 5.8 ± 0.6, 13.1 ± 0.6, 13.6 ± 0.6, 29.9 ± 0.6

---

CC[C@@](C)(C#N)[C@H](N)Cl < CC/C(C)=C(/Cl)NC=N < CCC(C)=C=NC(N)Cl
0.0, 17.1 ± 0.6, 30.1 ± 0.6

---

CB(N)/C=C(\N)C(C)=O < C=C(O)C(=N)CB(C)N < C=C(O)/C(N)=C/B(C)N < CB(N)C1CC(O)=C1N < CB(N)[C@@H]1C(=N)[C@@]1(C)O < C/C(O)=C(\N)C1CB1N
0.0, 9.0 ± 0.6, 13.6 ± 0.6, 27.5 ± 0.6, 39.4 ± 0.6, 45.6 ± 0.6

---

C=C(CO)C(=O)S < C=C(CO)C(O)=S < CC1(CO)SC1=O < OCC1=C(S)OC1
0.0, 1.2 ± 0.5, 5.3 ± 0.5, 35.2 ± 0.5

---

C=N[SiH2]NC(C)=O < C=N[SiH2]/N=C(/C)O < CC1=N[SiH2]N(C)O1 < CC(=O)N1[SiH2]N1C < C=C1N[SiH2]N(C)O1
0.0, 10.1 ± 0.5, 41.9 ± 0.5, 55.7 ± 0.5, 56.8 ± 0.5

---

CC1OCC(=O)N1Br < C=C(O)N(Br)C(C)=O < C=CN(Br)C(=O)CO < C=COCC(=O)NBr < CC1OC=C(O)N1Br
0.0, 6.8 ± 0.6, 12.2 ± 0.6, 16.2 ± 0.6, 21.1 ± 0.6

---

CC(=O)P1CCCC(N)C1=O < C=C(O)P1CCCC(N)C1=O < CCCP(C(C)=O)C(=O)C=N < CC(=O)P1CCC[C@@H]2N[C@@]21O < CC1(O)OC2=C(N)CCCP21 < CC(=O)/P=C/CCC(N)C=O < CC(O)=P1=C([O-])C(=[NH2+])CCC1
0.0, 15.5 ± 0.8, 18.7 ± 0.8, 20.2 ± 0.8, 24.5 ± 0.8, 29.6 ± 0.8, 44.3 ± 2.2